[1,3] hydrogen shift, calculated reaction energy and barrier (electronic energies, gas phase; closed-shell steps only; ±0.6 kcal/mol)

reaction energy, barrier in kcal/mol
C=C1C(=O)CC=C=C1N | C=C1C(=N)C=CCC1=O | -40 | 30
C=C([O-])C1CCC1 | C=C(O)[C-]1CCC1 | +30 | 52
C=NP/C(=C\C)OC | C/C=C(OC)\P=N\C | +2 | 60
NCC(C=S)C/C=C/P | NC/C(=C\S)C/C=C/P | 0 | 61
CC(OS(C)(=O)=O)C(N)=O | C/C(OS(C)(=O)=O)=C(/N)O | +25 | 69
CC(CCl)OS(C)(=O)=O | C=S(=O)(O)OC(C)CCl | +49 | 70
CC(CCO)OS(C)(=O)=O | C=S(=O)(O)OC(C)CCO | +51 | 70
O=CO[C@H]1C[C@@H](C(=O)CF)O1 | O=COC1C/C(=C(\O)CF)O1 | +8 | 73
CS(=O)(=O)OCCCC#N | C=S(=O)(O)OCCCC#N | +50 | 73
CC1=C(N)C(C)CC1 | C[C@H]1CC[C@@H](C)C1=N | -1 | 77